Isomers by computed energy, kcal/mol (electronic energies, gas phase; best shapes found; ±0.6 kcal/mol)

isomer,energy
C/C(Cl)=C(/Br)C(C)(C)CBr,0
C/C(=C(\Cl)Br)C(C)(C)CBr,2
CCC(C)(Br)/C(C)=C(/Cl)Br,2
CC1(C)CC1(C)C(Cl)(Br)Br,15

isomer,energy
CC(=N)OCC(C)O,0
C/C=N/OC(C)CO,39
C[C@@H]1CO[C@H](C)NO1,39
C=CNOC(C)CO,54
C=CCOC(C)NO,55
C=COCC(C)ON,58

isomer,energy
CC#CC#CCC=O,0
C=C=C=C=CCC=O,11
C=C=C=C1CC1C=O,17
CC#CC1=CC1C=O,17
CC1=C=C2[C@@H]3[C@H](O1)[C@H]23,70

isomer,energy
CC(=O)OCSCC(C)C,0
CC(=O)CC(C)CSCO,11
C=C(O)OCSCC(C)C,26